Partners for CS(=O)C=O: lowest computed barriers found (electronic energies, gas phase; relative to separate molecules; products apart, ions in contact; closed-shell steps only)

- ozone → CS1(=O)(C=O)OOO1 (barrier 8.3 ± 2.2 kcal/mol, reaction energy -10.3 ± 2.0 kcal/mol)
- hydroxyborane → BOC=O.CSO (barrier 15.3 ± 0.5 kcal/mol, reaction energy -10.9 ± 0.5 kcal/mol)
- methanethiol → CSC=O.CSO (barrier 13.3 ± 0.5 kcal/mol, reaction energy -17.6 ± 0.5 kcal/mol)
- pyrrole → CS(=O)C(O)C1C=CC=N1 (barrier 20.9 ± 0.7 kcal/mol, reaction energy -9.7 ± 0.7 kcal/mol)
- phosphine → CSO.O=CP (barrier 33.3 ± 0.4 kcal/mol, reaction energy -7.3 ± 0.4 kcal/mol)
- pyridine → CS(=O)C1OC2C=CC1C=N2 (barrier 29.9 ± 0.8 kcal/mol, reaction energy 8.6 ± 0.8 kcal/mol)
- hydrogen bromide → C[S+](O)C=O.[Br-] (barrier -3.0 ± 0.4 kcal/mol, reaction energy -6.1 ± 0.4 kcal/mol)
- water → CSO.O=CO (barrier 11.0 ± 0.4 kcal/mol, reaction energy -19.4 ± 0.4 kcal/mol)
- cyclopentadiene → CS(=O)C1OC2C=CC1C2 (barrier 12.7 ± 0.7 kcal/mol, reaction energy -16.2 ± 0.7 kcal/mol)
- dimethylamine → CN(C)C(O)S(C)=O (barrier 13.2 ± 0.6 kcal/mol, reaction energy -22.4 ± 0.6 kcal/mol)
- dimethylborane → CB(C)OCS(C)=O (barrier 5.4 ± 0.6 kcal/mol, reaction energy -60.1 ± 0.6 kcal/mol)
- silane → C=O.CSO[SiH3] (barrier 17.6 ± 0.4 kcal/mol, reaction energy -32.2 ± 0.4 kcal/mol)
- trimethylphosphine → CC=O.CSOP(C)C (barrier 69.4 ± 0.6 kcal/mol, reaction energy -19.7 ± 0.6 kcal/mol)